Addition, calculated reaction energy and barrier (gas phase, no zero-point energy; relative to separate molecules; closed-shell steps only; ±0.8 kcal/mol)

(reaction energy, barrier; kcal/mol)
C=C(N)COP.O=C1SCC1=S → N=C(COP)CC1(O)SCC1=S: -9.4, 12.8
N#CCC=N.O=C=C1CC1O → N#CC/C=N/C(=O)[C@H]1C[C@@H]1O: -43.2, 49.1
FC1(F)C=CC1.FC1C=CON1 → F[C@H]1C[C@H]([C@@H]2C=CC2(F)F)ON1: -21.5, 40.9
C=CC(O)C=C.S[Si@H]1O[C@@H]1Cl → C=C[C@@H](O)[C@@H](C)S[Si@H]1O[C@@H]1Cl: -25.1, 35.5
C/C=C(/N)OC.C=NOC1CC1 → COC(=N)C(C)N(C)OC1CC1: -23.1, 37.0